Calculated reaction energies (gas phase, no zero-point energy; relative to separate molecules; ±0.6 kcal/mol)

{
 "reactant": "C=CO.N#CCCCl",
 "reactions_kcal_mol": [
  {
   "product": "N=C(CC=O)CCCl",
   "reaction_energy": -14.4,
   "type": "addition"
  },
  {
   "product": "CC(O)N=C=CCCl",
   "reaction_energy": 3.0,
   "type": "addition"
  },
  {
   "product": "O=CC/N=C/CCCl",
   "reaction_energy": -6.6,
   "type": "addition"
  },
  {
   "product": "C=COC(=N)CCCl",
   "reaction_energy": -8.3,
   "type": "addition"
  },
  {
   "product": "OCCN=C=CCCl",
   "reaction_energy": 9.0,
   "type": "addition"
  },
  {
   "product": "C[C@H](O)[C@H](Cl)CC#N",
   "reaction_energy": -24.8,
   "type": "addition"
  }
 ]
}